Calculated reactions (electronic energies, gas phase; closed-shell steps only; machine-learned potential)

{
 "reactant": "CC(C)[C@H](C)O[C@@H](N)O",
 "reactions_kcal_mol": [
  {
   "product": "CC(C)C(C)OC=O.N",
   "barrier": 39.8,
   "error": 0.6,
   "type": "loss of ammonia"
  },
  {
   "product": "CC(C)C(C)OC=N.O",
   "barrier": 54.1,
   "error": 0.6,
   "type": "loss of water"
  }
 ]
}
{
 "reactant": "C=C1[C@@H]2C=C[C@H]12",
 "reactions_kcal_mol": [
  {
   "product": "C=C1C=CC=C1",
   "barrier": 17.4,
   "error": 2.2,
   "type": "ring opening"
  },
  {
   "product": "C#CC1C=CC1",
   "barrier": 60.4,
   "error": 2.0
  },
  {
   "product": "C=C=C1C=CC1",
   "barrier": 63.0,
   "error": 2.0
  }
 ]
}
{
 "reactant": "O=C(F)C1=C(O)CCC1",
 "reactions_kcal_mol": [
  {
   "product": "O=C1CCC/C1=C(/O)F",
   "barrier": 10.2,
   "error": 0.6,
   "type": "[1,5] hydrogen shift"
  },
  {
   "product": "F.O=C=C1CCCC1=O",
   "barrier": 20.9,
   "error": 0.6,
   "type": "loss of hydrogen fluoride"
  },
  {
   "product": "CCCC(=C=O)C(=O)F",
   "barrier": 91.2,
   "error": 0.6
  }
 ]
}
{
 "reactant": "CN(C)C/C=C/CC(=O)OO",
 "reactions_kcal_mol": [
  {
   "product": "C[NH+](C)C/[C-]=C/CC(=O)OO",
   "barrier": 64.3,
   "error": 0.8,
   "type": "[1,3] hydrogen shift"
  },
  {
   "product": "CN(C)CC1CCC(=O)OO1",
   "barrier": 70.5,
   "error": 0.8
  }
 ]
}